Calculated reactions and barriers (gas phase, electronic energies; relative to separate molecules; products apart, ions in contact; machine-learned potential)

reactant: COC(C)(N)/[C:1](F)=C/[CH2:2][CH2:3][OH:4]
product: CO[C@](C)(N)[C@@H:1](F)C=[CH2:2].[CH2:3]=[O:4]
bonds: broken C2–C3, O4–H5; formed C1–H5
barrier: 49.9 ± 0.8 kcal/mol
reaction energy: 20.2 ± 0.8 kcal/mol

reactant: C[O:1][C:2](C)(/C(F)=C/CCO)[NH2:3]
product: C[C:2](/C(F)=C/CCO)=[NH:3].C[OH:1]
bonds: broken O1–C2, N3–H4; formed O1–H4
barrier: 52.0 ± 0.8 kcal/mol
reaction energy: 11.7 ± 0.8 kcal/mol

reactant: COC(C)(N)/[C:1](F)=[CH:2]/CC[OH:3]
product: CO[C@](C)(N)[C@@H:1](F)[C@@H:2]1CC[O:3]1
bonds: broken O3–H4; formed C1–H4, C2–O3
barrier: 77.9 ± 0.8 kcal/mol
reaction energy: 8.7 ± 0.8 kcal/mol

reactant: COC(C)(N)/C(F)=C/[CH2:1][CH2:2][OH:3]
product: COC(C)(N)/C(F)=C/[CH3:1].[CH2:2]=[O:3]
bonds: broken C1–C2, O3–H4; formed C1–H4
barrier: 95.0 ± 0.8 kcal/mol
reaction energy: 20.3 ± 0.8 kcal/mol

reactant: CO[C:1](/C(F)=C/CCO)([CH3:2])[NH2:3]
product: CO[C:1](/C(F)=C/CCO)=[NH:3].[CH4:2]
bonds: broken C1–C2, N3–H4; formed C2–H4
barrier: 97.6 ± 2.1 kcal/mol
reaction energy: 5.4 ± 0.8 kcal/mol

reactant: C/C([N:3](C#N)[N:2]=[CH2:1])=[CH:4]/C
product: C/C(=[N:3]/C#N)[CH2:4]C.[CH:1]#[N:2]
bonds: broken C1–H5, N2–N3; formed C4–H5
barrier: 36.1 ± 0.7 kcal/mol
reaction energy: -22.4 ± 0.6 kcal/mol

reactant: C/C=C(/C)[N:3](C#[N:4])[N:2]=[CH2:1]
product: C/C=C(/C)[N:3]=C=[NH:4].[CH:1]#[N:2]
bonds: broken C1–H5, N2–N3; formed N4–H5
barrier: 37.0 ± 0.6 kcal/mol
reaction energy: -13.9 ± 0.6 kcal/mol

reactant: C/C=[C:3](\[N:2](C#N)N=[CH2:1])[CH3:4]
product: CC=[C:3]=[CH2:4].N#C/[N:2]=N\[CH3:1]
bonds: broken N2–C3, C4–H5; formed C1–H5
barrier: 76.8 ± 0.7 kcal/mol
reaction energy: 46.6 ± 0.6 kcal/mol

reactant: C=NN(/C(C)=C\[CH3:3])[C:1]#[N:2]
product: C=NN1C(C)=C[CH2:3][C:1]1=[NH:2]
bonds: broken C3–H4; formed C1–C3, N2–H4
barrier: 85.0 ± 0.7 kcal/mol
reaction energy: -17.7 ± 0.7 kcal/mol

reactant: N=C[CH:1](/C=N\[SH:3])[Br:2]
product: N=C/[CH:1]=C\N=[S:3].[BrH:2]
bonds: broken C1–Br2, S3–H4; formed Br2–H4
barrier: 42.7 ± 2.1 kcal/mol
reaction energy: 26.8 ± 2.1 kcal/mol

reactant: BrC(/C=N\[SH:3])[CH:2]=[NH:1]
product: Br[C@H]1C=N[S:3][C@@H:2]1[NH2:1]
bonds: broken S3–H4; formed N1–H4, C2–S3
barrier: 42.9 ± 0.5 kcal/mol
reaction energy: -20.1 ± 0.5 kcal/mol

reactant: N=CC(Br)/C=[N:1]\[SH:2]
product: N=CC(Br)/C=[NH+:1]\[S-:2]
bonds: broken S2–H3; formed N1–H3
barrier: 49.5 ± 0.5 kcal/mol
reaction energy: 3.9 ± 0.5 kcal/mol

reactant: S/[N:4]=C\[CH:3](Br)[CH:2]=[NH:1]
product: S[NH:4]/C=[CH:3]\Br.[N:1]#[CH:2]
bonds: broken N1–H5, C2–C3; formed N4–H5
barrier: 55.1 ± 0.5 kcal/mol
reaction energy: 11.4 ± 0.5 kcal/mol

reactant: C[S+](C)[CH2-:4].[CH2:1]([Cl:2])[OH:3]
product: C[S+](C)[CH3:4].[CH2:1]=[O:3].[Cl-:2]
bonds: broken C1–Cl2, O3–H5; formed H5–C4
barrier: -9.1 ± 0.5 kcal/mol
reaction energy: -32.2 ± 0.5 kcal/mol

reactant: C[S+](C)[CH2-:3].O[CH2:1][Cl:2]
product: C[S+](C)[CH2:3][CH2:1]O.[Cl-:2]
bonds: broken C1–Cl2; formed C1–C3
barrier: 30.6 ± 0.5 kcal/mol
reaction energy: -43.2 ± 0.5 kcal/mol

reactant: C[S+:5]([CH2-:4])[CH3:6].[CH2:1]([Cl:2])[OH:3]
product: C[S:5][CH2:4][Cl:2].[CH2:1]=[O:3].[CH4:6]
bonds: broken C1–Cl2, O3–H7, S5–C6; formed Cl2–C4, H7–C6
barrier: 36.2 ± 0.5 kcal/mol
reaction energy: -34.8 ± 0.5 kcal/mol

reactant: FN=C=C=C1CN[C:1]2([NH:2][O:3]2)[S:4]1
product: FN=C=C=C1CN[C:1](=[O:3])[NH:2][S:4]1
bonds: broken C1–S4, N2–O3; formed N2–S4
barrier: 30.3 ± 2.1 kcal/mol
reaction energy: -60.0 ± 0.8 kcal/mol

reactant: C(=[N:2][F:1])=[C:3]=C1CNC2(NO2)S1
product: C(#[N:2])/[C:3](=C1/CNC2(NO2)S1)[F:1]
bonds: broken F1–N2; formed F1–C3
barrier: 31.3 ± 0.8 kcal/mol
reaction energy: -75.9 ± 0.8 kcal/mol

reactant: FN=C=C=C1CN[C:1]2(N[O:2]2)S1
product: FN=C=C=C1C[NH+]=[C:1](N[O-:2])S1
bonds: broken C1–O2
barrier: 33.4 ± 0.8 kcal/mol
reaction energy: -6.7 ± 0.8 kcal/mol

reactant: FN=C=C=C1C[NH:1][C:2]2(O[NH:3]2)S1
product: FN=C=C=C1C[N:1]=[C:2](O[NH2:3])S1
bonds: broken N1–H4, C2–N3; formed N3–H4
barrier: 38.3 ± 0.8 kcal/mol
reaction energy: -16.0 ± 0.8 kcal/mol

reactant: FN=C=[C:1]=C1CN[C:2]2([NH:3][O:4]2)[S:5]1
product: FN=C=[C:1]1C(=[S:5])CN[C:2](=[O:4])[NH:3]1
bonds: broken C2–S5, N3–O4; formed C1–N3
barrier: 45.8 ± 0.8 kcal/mol
reaction energy: -83.7 ± 0.8 kcal/mol

reactant: C1C[N:4]=N[CH2:3]1.C[C:1](N1C=N1)=[O:2]
product: C[C:1](N1C=N1)([OH:2])[N:4]1CC[CH:3]=N1
bonds: broken C3–H5; formed C1–N4, O2–H5
barrier: 39.0 ± 0.8 kcal/mol
reaction energy: -14.0 ± 0.8 kcal/mol

reactant: CC/[CH:1]=C(\[NH2:2])[C:3](C)=[O:4]
product: CC[C@@H:1]1C(=[NH:2])[C@:3]1(C)[OH:4]
bonds: broken N2–H5; formed C1–C3, O4–H5
barrier: 49.6 ± 0.6 kcal/mol
reaction energy: 38.3 ± 0.6 kcal/mol

reactant: CC/[CH:1]=C(\N)C(=O)[CH3:2]
product: CC[CH2:1]C(=[NH2+])C([O-])=[CH2:2]
bonds: broken C2–H3; formed C1–H3
barrier: 62.8 ± 0.6 kcal/mol
reaction energy: 26.2 ± 0.6 kcal/mol

reactant: CC/C=C(\[NH2:1])[C:2](C)=[O:3]
product: CC/C=C1\[NH:1][C:2]1(C)[OH:3]
bonds: broken N1–H4; formed N1–C2, O3–H4
barrier: 63.9 ± 0.6 kcal/mol
reaction energy: 37.7 ± 0.6 kcal/mol

reactant: CC/C=C(\N)C([CH3:1])=[O:2]
product: CC/C=C(\N)C(=[CH2:1])[OH:2]
bonds: broken C1–H3; formed O2–H3
barrier: 68.5 ± 0.6 kcal/mol
reaction energy: 14.8 ± 0.6 kcal/mol

reactant: CC/[CH:1]=C(/C(C)=O)[NH2:2]
product: CC[CH2:1]C(C(C)=O)=[NH:2]
bonds: broken N2–H3; formed C1–H3
barrier: 76.5 ± 0.6 kcal/mol
reaction energy: 2.0 ± 0.6 kcal/mol

reactant: C=C1CCC(C)=[C:1]=C1[SH:2]
product: C=C1CCC(C)=[CH:1]C1=[S:2]
bonds: broken S2–H3; formed C1–H3
barrier: 22.8 ± 0.6 kcal/mol
reaction energy: -45.0 ± 0.6 kcal/mol

reactant: SC1=[C:4]=C([CH3:3])CC[C:2]1=[CH2:1]
product: SC1=[C:4]2C(=[CH2:3])CC[C:2]12[CH3:1]
bonds: broken C3–H5; formed C1–H5, C2–C4
barrier: 46.3 ± 0.6 kcal/mol
reaction energy: 11.2 ± 0.6 kcal/mol